Easiest reactions found, calculated (gas phase, electronic energies; reactants and products apart; closed-shell steps only; from a machine-learned potential)

# CON1[C@@H](C)C[C@@H]1F
1. C=CC.CO/N=C\F; barrier 223 ± 9 kJ/mol   reaction energy 64 ± 2 kJ/mol  (retro-[2+2] cycloaddition)
2. CC1=NC(F)C1.CO; barrier 272 ± 2 kJ/mol   reaction energy -68 ± 2 kJ/mol  (loss of methanol)

# NC1C=NOC/C1=N\O
1. NC1C=NOC/C1=[NH+]\[O-]; barrier 258 ± 3 kJ/mol   reaction energy 47 ± 3 kJ/mol  ([1,2] hydrogen shift)
2. C=C1[C@@H](N)[C@@H](N=O)N1O; barrier 263 ± 9 kJ/mol   reaction energy 163 ± 3 kJ/mol  ([3,3] sigmatropic shift)
3. NC1C=NOC=C1[N-][OH2+]; barrier 274 ± 3 kJ/mol   reaction energy 259 ± 3 kJ/mol  ([1,4] hydrogen shift)
4. C=C=NO.N/C=C\N=O; barrier 294 ± 3 kJ/mol   reaction energy 201 ± 3 kJ/mol  (retro-[4+2] cycloaddition)
5. N.O=NC1=CC=NOC1; barrier 303 ± 3 kJ/mol   reaction energy 110 ± 3 kJ/mol  (loss of ammonia)
6. NC1[C]NOC/C1=N\O; barrier 316 ± 3 kJ/mol   reaction energy 139 ± 3 kJ/mol  ([1,2] hydrogen shift)
7. N[C@@H]1C=NOC[C@@H]1N=O; barrier 349 ± 3 kJ/mol   reaction energy 75 ± 3 kJ/mol  ([1,3] hydrogen shift)

# CC(O)SCCl.O=C1S[C@@H]2S[C@H]12
1. C[C@H](OC(=O)[C@H]1S[C@H]1S)SCCl; barrier 112 ± 4 kJ/mol   reaction energy -94 ± 4 kJ/mol

# C[C@@H]1OCCN1[Si@@H](C)N
1. C/C=N\CCO[SiH](C)N; barrier 185 ± 3 kJ/mol   reaction energy -18 ± 3 kJ/mol
2. CC1N=CCO1.C[SiH2]N; barrier 310 ± 3 kJ/mol   reaction energy 155 ± 3 kJ/mol
3. C=CN([C@H](C)O)[Si@@H](C)N; barrier 348 ± 3 kJ/mol   reaction energy 15 ± 3 kJ/mol
4. CCN(C(C)=O)[SiH](C)N; barrier 427 ± 9 kJ/mol   reaction energy -93 ± 3 kJ/mol

# C=COCN=C.CC(O)NS
1. C=NCO[C@@H](C)N(S)[C@H](C)O; barrier 224 ± 3 kJ/mol   reaction energy -85 ± 3 kJ/mol  (addition)
2. C=NCO[C@@H](S)CN[C@H](C)O; barrier 224 ± 4 kJ/mol   reaction energy -112 ± 3 kJ/mol
3. C=NCO[C@@H](C)N(S)[C@@H](C)O; barrier 226 ± 3 kJ/mol   reaction energy -87 ± 3 kJ/mol  (addition)

# CCC(CF)C(=N)CN
1. CC[C@@H](CF)[C@]1(N)CN1; barrier 254 ± 3 kJ/mol   reaction energy 64 ± 3 kJ/mol
2. C=C.NC/C(N)=C\CF; barrier 274 ± 3 kJ/mol   reaction energy 129 ± 3 kJ/mol  (loss of ethylene)
3. CCC(F)CC(=N)CN; barrier 374 ± 3 kJ/mol   reaction energy -12 ± 3 kJ/mol
4. CC/C(CF)=C(/N)CN; barrier 385 ± 3 kJ/mol   reaction energy 16 ± 3 kJ/mol  ([1,3] hydrogen shift)
5. CCC(/C=N/CN)CF; barrier 410 ± 9 kJ/mol   reaction energy 28 ± 3 kJ/mol
6. C=N.CCCCF.[C-]#[NH+]; barrier 425 ± 3 kJ/mol   reaction energy 214 ± 3 kJ/mol
7. CCCCF.N#CCN; barrier 433 ± 3 kJ/mol   reaction energy 37 ± 3 kJ/mol

# C/C=C1\CS[C@@H](CO)[C@H]1OC
1. C=O.CCC1=CC(CO)SC1; barrier 209 ± 3 kJ/mol   reaction energy 37 ± 3 kJ/mol  (loss of formaldehyde)
2. C=C(CC)C(OC)C(=S)CO; barrier 294 ± 9 kJ/mol   reaction energy 65 ± 3 kJ/mol
3. C/C=C1\CSCC1OC.C=O; barrier 409 ± 3 kJ/mol   reaction energy 93 ± 3 kJ/mol  (loss of formaldehyde)

# N#C[C@@H]1CC[C@@H](N)O1
1. N#CC(O)CCC=N; barrier 239 ± 2 kJ/mol   reaction energy 33 ± 2 kJ/mol
2. N=C=CCCC(N)=O; barrier 308 ± 2 kJ/mol   reaction energy 23 ± 2 kJ/mol
3. CCC(C#N)OC=N; barrier 422 ± 2 kJ/mol   reaction energy 26 ± 2 kJ/mol